Calculated barriers for different R in [R]c1ccc[nH]1 with formic acid (addition) (gas phase, no zero-point energy; relative to separate molecules; lowest routes found; ±3 kJ/mol)

R = benzyl: O=CO.c1ccc(Cc2ccc[nH]2)cc1 → OC(O)C1C=NC(Cc2ccccc2)=C1

barrier, reaction energy (kJ/mol)
- dihydroxyboryl  228  83
- cyclopropyl  187  60
- 2-oxopropyl  196  66
- dimethylamino  171  35
- benzyl  203  59
- propargyl  200  58
- hydroxymethyl  205  62